Substituent effects on [R]CC(F)C=O (loss of hydrogen fluoride), computed (gas phase, no zero-point energy; closed-shell steps only; lowest routes found; from a machine-learned potential, ±2 kJ/mol)

R = trimethylsilyl: C[Si](C)(C)CC(F)C=O → C[Si](C)(C)/C=C/C=O.F

barrier, kJ/mol
C[Si](C)(C)CC(F)C=O → C[Si](C)(C)/C=C/C=O.F: 246
C=CCC(F)C=O → C=C/C=C/C=O.F: 253
CCC(F)C=O → C/C=C/C=O.F: 263
CC(F)C=O → C=CC=O.F: 265
C=CCCC(F)C=O → C=CC/C=C/C=O.F: 268